Easiest reactions found, calculated (gas phase, electronic energies; reactants and products apart; ±0.7 kcal/mol)

Reactions of Br.CC(C)(C)/C=C/CCl
  C=CC(Br)C(C)(C)C.Cl   barrier 25 kcal/mol, energy change -2 kcal/mol
  CC(C)(C)C(Br)CCCl   barrier 29 kcal/mol, energy change -21 kcal/mol
  CC(C)(C)CC(Br)CCl   barrier 32 kcal/mol, energy change -20 kcal/mol
  CC(C)(C)/C(Br)=C/CCl.[H][H]   barrier 86 kcal/mol, energy change 16 kcal/mol
  CC(C)(C)/C=C/Br.CCl   barrier 86 kcal/mol, energy change 6 kcal/mol
Reactions of C=CN(C)C.O=C/C=C/CCl
  C[C@H]([C@H](C=O)/C=C\Cl)N(C)C   barrier 27 kcal/mol, energy change -15 kcal/mol
Reactions of [BH3-]O/C(OCB(O)O)=[O+]\C
  BOC(OC)OCB(O)O   barrier 20 kcal/mol, energy change -16 kcal/mol
  BOC(=O)OCB(O)O.C   barrier 52 kcal/mol, energy change -33 kcal/mol
  BOC(=O)OC.CB(O)O   barrier 52 kcal/mol, energy change -32 kcal/mol
Reactions of CC/C=C/CCl.S
  CCC(S)CCCl   barrier 49 kcal/mol, energy change -20 kcal/mol
  CCCC(S)CCl   barrier 54 kcal/mol, energy change -20 kcal/mol
Reactions of CS.NC(=O)/C=C/CCl
  CSC(=O)/C=C/CCl.N   barrier 41 kcal/mol, energy change 2 kcal/mol
  NC(=O)CC(CS)CCl   barrier 77 kcal/mol, energy change -25 kcal/mol
  C[C@H](CCl)[C@H](S)C(N)=O   barrier 81 kcal/mol, energy change -25 kcal/mol
Reactions of C/C(=C\CC(C)C)CCN
  C=C(C)CCC(C)C.C=N   barrier 53 kcal/mol, energy change 23 kcal/mol
  C=N.CC(C)=CCC(C)C   barrier 104 kcal/mol, energy change 21 kcal/mol